[R]C=CC#N with cyanide (addition): computed barriers for 9 substituents R (gas phase, no zero-point energy; relative to the pair in contact; lowest routes found; from a machine-learned potential, ±0.6 kcal/mol)

R = fluoromethyl: N#C/C=C/CF.[C-]#N → N#C[CH-]C(C#N)CF

| R | barrier (kcal/mol) | reaction energy (kcal/mol) |
|---|---|---|
| methylsulfonyl | 7.2 | -13.2 |
| fluoromethyl | 12.1 | 0.6 |
| methoxycarbonyl | 6.5 | -5.7 |
| methylthio | 13.6 | -5.8 |
| 2-furyl | 7.5 | -6.4 |
| amino | 27.4 | 14.3 |
| phenoxy | 9.4 | -10.2 |
| aminomethyl | 13.6 | -0.3 |
| dimethylphosphino | 9.2 | -6.6 |